Easiest reactions found, calculated (gas phase, electronic energies; reactants and products apart; closed-shell steps only)

**CCO[C@](C)(C=O)[C@H](Cl)CCl**
1. C/C(=C\O)C(Cl)CCl.CC=O; Ea = 57 ± 1 kcal/mol, ΔE = 10 ± 1 kcal/mol  (loss of acetaldehyde)
2. CCOC(C)(C=O)/C=C/Cl.Cl; Ea = 63 ± 1 kcal/mol, ΔE = 18 ± 1 kcal/mol  (loss of hydrogen chloride)
3. C=C.C[C@@](O)(C=O)[C@H](Cl)CCl; Ea = 67 ± 1 kcal/mol, ΔE = 13 ± 1 kcal/mol  (loss of ethylene)

---

**CC[C@H](F)[C@@H]1N(C=O)[C@@]1(C)Cl**
1. C=C(Cl)[C@@H](/N=C\O)[C@@H](F)CC; Ea = 38 ± 1 kcal/mol, ΔE = -4 ± 1 kcal/mol
2. CC/C(F)=C/C(C)(Cl)/N=C\O; Ea = 45 ± 1 kcal/mol, ΔE = -5 ± 1 kcal/mol
3. C=C1[C@H]([C@@H](F)CC)N1C=O.Cl; Ea = 49 ± 1 kcal/mol, ΔE = 29 ± 1 kcal/mol  (loss of hydrogen chloride)
4. CCC(F)C(/N=C\O)=C(\C)Cl; Ea = 50 ± 1 kcal/mol, ΔE = -7 ± 1 kcal/mol
5. CC[C@H](F)[C@@H](Cl)/C(C)=N/C=O; Ea = 56 ± 1 kcal/mol, ΔE = -12 ± 1 kcal/mol
6. CC[C@H](F)C[C@](C)(Cl)N=C=O; Ea = 62 ± 1 kcal/mol, ΔE = -29 ± 1 kcal/mol
7. CC/C=C1\N(C=O)C1(C)Cl.F; Ea = 73 ± 1 kcal/mol, ΔE = 23 ± 1 kcal/mol  (loss of hydrogen fluoride)

---

**C1CC2=C(C2)N1.CSc1cscn1**
1. CSC1=CSCN1C12C=C1NCC2; Ea = 43 ± 1 kcal/mol, ΔE = 4 ± 1 kcal/mol  (addition)
2. CS[C@]1([C@]23CCN=C2C3)CSC=N1; Ea = 47 ± 1 kcal/mol, ΔE = -22 ± 1 kcal/mol  (addition)
3. CSC1(N2CCC3=C2C3)CSC=N1; Ea = 57 ± 2 kcal/mol, ΔE = -5 ± 1 kcal/mol  (addition)